Partners for CC1C=CCC1: lowest calculated barriers found (gas phase, no zero-point energy; relative to separate molecules; closed-shell steps only)

| partner | products | barrier (kJ/mol) | reaction energy (kJ/mol) |
|---|---|---|---|
| hydrogen cyanide | C[C@H]1CC=C[C@@H]1C=N | 155 ± 2 | -42 ± 2 |
| hydrogen sulfide | C[C@H]1CCC[C@H]1S | 181 ± 2 | -79 ± 2 |
| silane | C[C@H]1CCC[C@@H]1[SiH3] | 220 ± 2 | -116 ± 2 |
| pyridine | C[C@H]1CC[C@H]2[C@H]3C=C[C@H](N=C3)[C@H]21 | 128 ± 4 | -19 ± 4 |
| imidazole | C[C@H]1CC[C@H]2[C@@H]1[C@H]1N=C[C@@H]2N1 | 120 ± 3 | -21 ± 3 |
| methylenetrimethylphosphorane | CC1CC=CC1P(C)(C)(C)C | 141 ± 4 | 10 ± 3 |
| phosphine | C[C@H]1CCC[C@H]1P | 184 ± 2 | -90 ± 2 |
| formonitrile oxide | C[C@H]1CC[C@H]2ON=C[C@@H]12 | 49 ± 3 | -204 ± 3 |
| phenol | C[C@H]1CC[C@H]([C@H]2C=CC=CC2=O)C1 | 155 ± 2 | -18 ± 2 |
| ammonia | C[C@H]1CC[C@@H](N)C1 | 237 ± 2 | -57 ± 2 |
| furan | CC1=C[C@H]([C@@H]2C=COC2)CC1 | 188 ± 2 | -36 ± 2 |
| isoprene | CC1=CC[C@H]2CC[C@H](C)[C@H]2C1 | 100 ± 2 | -174 ± 2 |
| methanol | CO[C@H]1CC[C@@H](C)C1 | 214 ± 1 | -68 ± 1 |
| aniline | C[C@H]1CC[C@H]2[C@@H]3C=C[C@@](N)(C=C3)[C@@H]12 | 182 ± 4 | 35 ± 4 |
| trimethylphosphine | C[C@H]1CCC[C@H]1CP(C)C | 286 ± 9 | -84 ± 3 |
| methanethiol | CS[C@H]1CC[C@H](C)C1 | 180 ± 3 | -91 ± 2 |